Lowest calculated barriers found (gas phase, electronic energies; relative to the pair in contact; products in contact; ±0.02 eV)

Reactions of C[S-].ClC1CS1
* CSCC([S-])Cl, barrier 0.27 eV, ΔE = -1.18 eV
* CSC(Cl)C[S-], barrier 0.52 eV, ΔE = -0.91 eV
* C=CCl.CS[S-], barrier 0.63 eV, ΔE = -0.50 eV
* CSC1CS1.[Cl-], barrier 0.99 eV, ΔE = -1.42 eV  (substitution at carbon)

Reactions of C[O-].O=[N+]([O-])C1CS1
* COC(C[S-])[N+](=O)[O-], barrier 0.02 eV, ΔE = -1.71 eV
* COCC([S-])[N+](=O)[O-], barrier 0.03 eV, ΔE = -1.97 eV